Lowest calculated barriers found (electronic energies, gas phase; reactants and products apart; closed-shell steps only)

Reactant: C=C(O)C1COCCN1
Product: CC(=O)C1COCCN1
Reaction energy: -30 ± 3 kJ/mol
Barrier: 264 ± 3 kJ/mol

Reactant: C=C(O)C1COCCN1
Product: C=C(O)C1CO[CH-]C[NH2+]1
Reaction energy: 308 ± 3 kJ/mol
Barrier: 369 ± 3 kJ/mol

Reactant: C=C(O)C1COCCN1
Product: C=C(O)C(=C)NCCO
Reaction energy: 30 ± 3 kJ/mol
Barrier: 370 ± 3 kJ/mol

Reactant: C=C(O)C1COCCN1
Product: C#CC1COCCN1.O
Reaction energy: 141 ± 3 kJ/mol
Barrier: 373 ± 3 kJ/mol

Reactant: C=C(O)C1COCCN1
Product: C=C(O)C1C[OH+][CH-]CN1
Reaction energy: 358 ± 3 kJ/mol
Barrier: 433 ± 3 kJ/mol

---

Reactant: CCCBC(=O)SC
Product: CCC[BH-](C#[O+])SC
Reaction energy: -74 ± 2 kJ/mol
Barrier: 36 ± 2 kJ/mol

Reactant: CCCBC(=O)SC
Product: C=S.CCC[BH2-]C#[O+]
Reaction energy: 110 ± 2 kJ/mol
Barrier: 179 ± 2 kJ/mol

Reactant: CCCBC(=O)SC
Product: CCCC1(SC)BO1
Reaction energy: -16 ± 2 kJ/mol
Barrier: 229 ± 2 kJ/mol

Reactant: CCCBC(=O)SC
Product: CCCBC(=S)OC
Reaction energy: 28 ± 2 kJ/mol
Barrier: 233 ± 2 kJ/mol

---

Reactant: O=C=C(Cl)SC1=CCO1
Product: C=CC(=O)SC(Cl)=C=O
Reaction energy: -142 ± 3 kJ/mol
Barrier: 99 ± 3 kJ/mol

Reactant: O=C=C(Cl)SC1=CCO1
Product: O=C[C@]1(Cl)S[C@@]12C=CO2
Reaction energy: -24 ± 3 kJ/mol
Barrier: 254 ± 3 kJ/mol

Reactant: O=C=C(Cl)SC1=CCO1
Product: O=C=CCl.S=C1C=CO1
Reaction energy: 74 ± 3 kJ/mol
Barrier: 285 ± 3 kJ/mol

---

Reactant: CN1C=C=NC1.N#C/C(F)=C/S
Product: CN1CN=CC1S/C=C(\F)C#N
Reaction energy: -304 ± 4 kJ/mol
Barrier: -40 ± 4 kJ/mol

Reactant: CN1C=C=NC1.N#C/C(F)=C/S
Product: CN1CN=C2[C@H](S)[C@@](F)(C#N)[C@@H]21
Reaction energy: -236 ± 4 kJ/mol
Barrier: -12 ± 4 kJ/mol

---

Reactant: C[C@H](P)O[C@H](C)CN
Product: CC(O)CN.CC=P
Reaction energy: 47 ± 2 kJ/mol
Barrier: 215 ± 2 kJ/mol

Reactant: C[C@H](P)O[C@H](C)CN
Product: C.CC(CN)OC=P
Reaction energy: 68 ± 2 kJ/mol
Barrier: 365 ± 9 kJ/mol

---

Reactant: C#CC(S)C=C.COC(O)OC
Product: C#C[C@H](S)[C@H](C)OC(OC)OC
Reaction energy: -72 ± 4 kJ/mol
Barrier: 229 ± 4 kJ/mol

Reactant: C#CC(S)C=C.COC(O)OC
Product: C=CC(S)/C=C/OC(OC)OC
Reaction energy: -117 ± 4 kJ/mol
Barrier: 284 ± 4 kJ/mol

---

Reactant: N[C@H](CO)C[C@@H](N)O
Product: N.NC(CO)CC=O
Reaction energy: 57 ± 2 kJ/mol
Barrier: 188 ± 2 kJ/mol

Reactant: N[C@H](CO)C[C@@H](N)O
Product: N=CCC(N)CO.O
Reaction energy: 67 ± 2 kJ/mol
Barrier: 239 ± 2 kJ/mol

Reactant: N[C@H](CO)C[C@@H](N)O
Product: N/C=C\C(N)CO.O
Reaction energy: 64 ± 2 kJ/mol
Barrier: 271 ± 2 kJ/mol

Reactant: N[C@H](CO)C[C@@H](N)O
Product: N.NC(O)/C=C/CO
Reaction energy: 86 ± 2 kJ/mol
Barrier: 293 ± 2 kJ/mol

Reactant: N[C@H](CO)C[C@@H](N)O
Product: CC(N)CO.NC=O
Reaction energy: 3 ± 2 kJ/mol
Barrier: 345 ± 2 kJ/mol

---

Reactant: CN1SC1C(F)=S
Product: C[N+](=S)/C=C(\F)[S-]
Reaction energy: -21 ± 2 kJ/mol
Barrier: 108 ± 9 kJ/mol

Reactant: CN1SC1C(F)=S
Product: C[N+](=S)/C=C(/F)[S-]
Reaction energy: -20 ± 2 kJ/mol
Barrier: 119 ± 9 kJ/mol

Reactant: CN1SC1C(F)=S
Product: C=NS/C=C(\F)S
Reaction energy: 0 ± 2 kJ/mol
Barrier: 214 ± 2 kJ/mol